Easiest reactions found, calculated (electronic energies, gas phase; reactants and products apart; closed-shell steps only; from a machine-learned potential, ±0.8 kcal/mol)

Start: CCC(=O)SC.OC1CON1

| product | barrier (kcal/mol) | reaction energy (kcal/mol) |
|---|---|---|
| CC[C@@](O)(SC)N1OC[C@@H]1O | 34.4 | -5.6 |

Start: CO[C-]1[S+]2OC12Cl.FC1CON1

| product | barrier (kcal/mol) | reaction energy (kcal/mol) |
|---|---|---|
| CO/C(=C(\Cl)OS)N1OCC1F | 42.3 | -22.7 |
| CO[C@@H]1SO[C@@]1(Cl)N1OC[C@H]1F | 45.8 | -32.4 |
| CO[C@@H]1SO[C@@]1(Cl)N1OC[C@@H]1F | 48.0 | -30.9 |

Start: COC(=O)C(C)C(C)(C)SC

| product | barrier (kcal/mol) | reaction energy (kcal/mol) |
|---|---|---|
| C=C(C)C(C)C(=O)OC.CS | 65.1 | 22.8 |
| COC(=O)C(C)=C(C)C.CS | 68.2 | 21.8 |
| CO.CSC(C)(C)C(C)=C=O | 83.6 | 39.9 |
| COC(=O)[C@@H](C)[C@@H](C)CSC | 92.9 | 1.7 |
| C.C/C=C(\C)CSC.O=C=O | 97.6 | 5.1 |
| COC(C)C(C)(C)SC.[C-]#[O+] | 103.5 | 25.5 |